Easiest reactions found, calculated (gas phase, no zero-point energy; products apart; closed-shell steps only; from a machine-learned potential)

reactant: CO[C@]1(C)C(F)=NOC[C@H]1O
product: CO[C@](C)(C(=N)F)[C@H](O)C=O
reaction energy: -146 ± 3 kJ/mol
barrier: 235 ± 9 kJ/mol

reactant: CO[C@]1(C)C(F)=NOC[C@H]1O
product: C=O.CC1=C(F)NOCC1O
reaction energy: 80 ± 3 kJ/mol
barrier: 248 ± 3 kJ/mol

reactant: CO[C@]1(C)C(F)=NOC[C@H]1O
product: C=CO.CO/C(C)=C(/F)N=O
reaction energy: 182 ± 3 kJ/mol
barrier: 260 ± 3 kJ/mol

reactant: CO[C@]1(C)C(F)=NOC[C@H]1O
product: CC1=C(O)CON=C1F.CO
reaction energy: 44 ± 3 kJ/mol
barrier: 312 ± 3 kJ/mol

reactant: CO[C@]1(C)C(F)=NOC[C@H]1O
product: COC(C)/C(F)=N\OCC=O
reaction energy: 52 ± 3 kJ/mol
barrier: 411 ± 3 kJ/mol

reactant: CO[C@]1(C)C(F)=NOC[C@H]1O
product: CO/N=C(/F)C(C)(C=O)OC
reaction energy: 57 ± 3 kJ/mol
barrier: 483 ± 3 kJ/mol

reactant: CS[C@]1(O)CC(=S)O[C@H]1C
product: CC1OC(=S)CC1=O.CS
reaction energy: 60 ± 3 kJ/mol
barrier: 203 ± 3 kJ/mol

reactant: CS[C@]1(O)CC(=S)O[C@H]1C
product: CCOC(=S)CC(=O)SC
reaction energy: -3 ± 3 kJ/mol
barrier: 368 ± 3 kJ/mol

reactant: CS[C@]1(O)CC(=S)O[C@H]1C
product: CSC(=O)C(C)OC(C)=S
reaction energy: -11 ± 3 kJ/mol
barrier: 375 ± 3 kJ/mol

reactant: N=C1CCSC1N
product: N=CC(=N)CCS
reaction energy: 57 ± 2 kJ/mol
barrier: 193 ± 2 kJ/mol

reactant: N=C1CCSC1N
product: N[C@]12CCS[C@H]1N2
reaction energy: 63 ± 2 kJ/mol
barrier: 229 ± 2 kJ/mol

reactant: N=C1CCSC1N
product: N=C(CN)CC=S
reaction energy: 76 ± 2 kJ/mol
barrier: 244 ± 2 kJ/mol

reactant: N=C1CCSC1N
product: N[C-]1[S+]2CCC12N
reaction energy: 230 ± 2 kJ/mol
barrier: 308 ± 2 kJ/mol

reactant: N=C1CCSC1N
product: N/C=C(\N)CC=S
reaction energy: 74 ± 2 kJ/mol
barrier: 311 ± 2 kJ/mol

reactant: N=C1CCSC1N
product: CCSC(N)C#N
reaction energy: 26 ± 2 kJ/mol
barrier: 417 ± 2 kJ/mol

reactant: C=CC(C)(N)C(C)=C=N
product: CC#CNC/C=C(/C)N
reaction energy: 46 ± 3 kJ/mol
barrier: 183 ± 3 kJ/mol

reactant: C=CC(C)(N)C(C)=C=N
product: C=C[C@](C)(N)[C@@H](C)C#N
reaction energy: -114 ± 3 kJ/mol
barrier: 276 ± 3 kJ/mol

reactant: C=CC(C)(N)C(C)=C=N
product: C=C[C@](C)(N)[C@]1(C)C=N1
reaction energy: 65 ± 3 kJ/mol
barrier: 278 ± 3 kJ/mol

reactant: CC#CC(CCCl)OC(C)=O
product: CC(=O)OC(C)=C=CCCCl
reaction energy: 11 ± 3 kJ/mol
barrier: 179 ± 3 kJ/mol

reactant: CC#CC(CCCl)OC(C)=O
product: CC#C/C=C\CCl.CC(=O)O
reaction energy: 47 ± 3 kJ/mol
barrier: 214 ± 3 kJ/mol

reactant: CC#CC(CCCl)OC(C)=O
product: C=CCl.CC=C=COC(C)=O
reaction energy: 129 ± 3 kJ/mol
barrier: 259 ± 3 kJ/mol

reactant: CC#CC(CCCl)OC(C)=O
product: C=CC(C#CC)OC(C)=O.Cl
reaction energy: 86 ± 3 kJ/mol
barrier: 261 ± 3 kJ/mol

reactant: CC#CC(CCCl)OC(C)=O
product: C=C=O.CC#CC(O)CCCl
reaction energy: 164 ± 3 kJ/mol
barrier: 320 ± 3 kJ/mol

reactant: CC#CC(CCCl)OC(C)=O
product: CC(=O)O[C@H]1C=C(C)[C@@H](Cl)C1
reaction energy: -137 ± 3 kJ/mol
barrier: 341 ± 9 kJ/mol

reactant: CC#CC(CCCl)OC(C)=O
product: CC1=C=C(CCCl)OC1(C)O
reaction energy: 164 ± 3 kJ/mol
barrier: 414 ± 9 kJ/mol

reactant: CC(=O)OC(C)C(N)=O
product: CC(=O)OC(C)C(=N)O
reaction energy: 51 ± 3 kJ/mol
barrier: 202 ± 3 kJ/mol

reactant: CC(=O)OC(C)C(N)=O
product: C=CC(N)=O.CC(=O)O
reaction energy: 72 ± 3 kJ/mol
barrier: 227 ± 3 kJ/mol

reactant: CC(=O)OC(C)C(N)=O
product: C[C@H]1O[C@](C)(O)OC1=N
reaction energy: 84 ± 3 kJ/mol
barrier: 235 ± 3 kJ/mol

reactant: CC(=O)OC(C)C(N)=O
product: C[C@H]1O[C@@](C)(O)OC1=N
reaction energy: 80 ± 3 kJ/mol
barrier: 267 ± 3 kJ/mol

reactant: CC(=O)OC(C)C(N)=O
product: C=C=O.CC(O)C(N)=O
reaction energy: 162 ± 3 kJ/mol
barrier: 323 ± 3 kJ/mol

reactant: CC(=O)OC(C)C(N)=O
product: CCOC(C)=O.N=C=O
reaction energy: 72 ± 3 kJ/mol
barrier: 373 ± 3 kJ/mol

reactant: CC(=O)OC(C)C(N)=O
product: C.CC1OC(=O)NC1=O
reaction energy: 7 ± 3 kJ/mol
barrier: 410 ± 3 kJ/mol

reactant: CC(=O)OC(CC=O)CC(=O)O
product: CC(=O)O.O=CC/C=C/C(=O)O
reaction energy: 68 ± 2 kJ/mol
barrier: 184 ± 2 kJ/mol

reactant: CC(=O)OC(CC=O)CC(=O)O
product: CC(=O)OC1C=COC(O)(O)C1
reaction energy: 48 ± 2 kJ/mol
barrier: 188 ± 2 kJ/mol

reactant: CC(=O)OC(CC=O)CC(=O)O
product: CC(=O)O.O=C/C=C/CC(=O)O
reaction energy: 59 ± 2 kJ/mol
barrier: 190 ± 2 kJ/mol

reactant: CC(=O)OC(CC=O)CC(=O)O
product: CC(=O)O.O=C/C=C\CC(=O)O
reaction energy: 69 ± 2 kJ/mol
barrier: 205 ± 2 kJ/mol

reactant: CC(=O)OC(CC=O)CC(=O)O
product: C[C@]1(O)OC(O)=C[C@@H](CC=O)O1
reaction energy: 130 ± 2 kJ/mol
barrier: 217 ± 2 kJ/mol

reactant: CC(=O)OC(CC=O)CC(=O)O
product: C=CCC=O.CC(=O)O.O=C=O
reaction energy: 57 ± 2 kJ/mol
barrier: 268 ± 2 kJ/mol

reactant: CC(=O)OC(CC=O)CC(=O)O
product: CC(=O)OC(C=C(O)O)CC=O
reaction energy: 111 ± 2 kJ/mol
barrier: 323 ± 2 kJ/mol

reactant: CC(=O)OC(CC=O)CC(=O)O
product: CC(=O)OC(C=C=O)CC=O.O
reaction energy: 164 ± 2 kJ/mol
barrier: 336 ± 2 kJ/mol

reactant: CC(=O)OC(CC=O)CC(=O)O
product: CC(=O)OC(C)CC=O.O=C=O
reaction energy: -23 ± 2 kJ/mol
barrier: 346 ± 2 kJ/mol

reactant: CC(=O)OC(CF)CCN
product: CC(=O)O.NCC/C=C/F
reaction energy: 71 ± 3 kJ/mol
barrier: 235 ± 3 kJ/mol

reactant: CC(=O)OC(CF)CCN
product: C=CC(CF)OC(C)=O.N
reaction energy: 71 ± 3 kJ/mol
barrier: 287 ± 3 kJ/mol

reactant: CC(=O)OC(CF)CCN
product: C=C(CCN)OC(C)=O.F
reaction energy: 54 ± 3 kJ/mol
barrier: 288 ± 3 kJ/mol

reactant: CC(=O)OC(CF)CCN
product: CC(=O)O.NC/C=C/CF
reaction energy: 71 ± 3 kJ/mol
barrier: 292 ± 3 kJ/mol

reactant: CC(=O)OC(CF)CCN
product: C=C(O)OC(CF)CCN
reaction energy: 116 ± 3 kJ/mol
barrier: 317 ± 3 kJ/mol

reactant: CC(=O)OC(CF)CCN
product: C[C@H]1O[C@@H](CN)[C@H](CF)O1
reaction energy: 71 ± 3 kJ/mol
barrier: 495 ± 9 kJ/mol